Computed barriers and reaction energies (gas phase, no zero-point energy; products apart; closed-shell steps only; machine-learned potential)

CC(C)C(=N)[CH:2]([CH2:1]C)[NH:3]C → CC(C)C(=N)/[CH:2]=[CH:1]/C.C[NH2:3] (loss of methylamine): broken C1-H4, C2-N3; formed N3-H4; ΔE = +18.7 ± 0.7 kcal/mol   barrier 74.0 ± 0.7 kcal/mol

CCC(NC)[C:1](=N)[CH:2](C)[CH3:3] → CCC(NC)[CH:1]=N.C[CH:2]=[CH2:3] (loss of propene): broken C1-C2, C3-H4; formed C1-H4; ΔE = +30.0 ± 0.7 kcal/mol   barrier 90.3 ± 2.1 kcal/mol

CCC(NC)[C:1](=[NH:2])[CH:3](C)C → CCC(NC)[C:1]#[N:2].C[CH2:3]C (fragmentation): broken C1-C3, N2-H4; formed C3-H4; ΔE = +7.4 ± 0.7 kcal/mol   barrier 103.0 ± 0.7 kcal/mol

CC[CH:1]([NH:2]C)[C:3](=N)C(C)C → CC(C)[CH:3]=N.CC/[CH:1]=[N:2]\C (fragmentation): broken C1-C3, N2-H4; formed C3-H4; ΔE = +24.0 ± 0.7 kcal/mol   barrier 106.7 ± 0.7 kcal/mol